Calculated reaction path (gas phase, no zero-point energy; machine-learned potential, ±3 kJ/mol)

C=NC(CC)(CO)C(=C)S → C=N/C(CC)=C(/C)S.C=O (loss of formaldehyde)

23
reactant, positions in Å
C -0.3 0.5 2.5
N 0.6 0.3 1.6
C 0.2 -0.2 0.3
C -1.2 0.2 -0.2
C -1.3 1.8 -0.4
C 0.2 -1.8 0.4
O -0.1 -2.5 -0.8
C 1.3 0.1 -0.7
C 1.1 0.3 -2.0
S 3.0 0.0 -0.1
H -0.0 0.8 3.5
H -1.4 0.3 2.3
H -1.9 -0.1 0.4
H -1.4 -0.2 -1.2
H -1.2 2.3 0.6
H -0.6 2.2 -1.1
H -2.3 2.0 -0.7
H 1.1 -2.1 0.9
H -0.7 -2.0 1.1
H 0.6 -2.2 -1.4
H 2.0 0.4 -2.7
H 0.2 0.2 -2.5
H 2.6 0.3 1.2

23
transition state, 152 kJ/mol above the reactant
C -0.3 0.4 2.6
N 0.6 0.2 1.7
C 0.2 -0.1 0.3
C -1.2 0.3 -0.2
C -1.4 1.8 -0.4
C 0.2 -1.9 0.3
O 0.1 -2.4 -0.9
C 1.3 0.1 -0.6
C 1.0 -0.2 -2.0
S 2.9 0.2 -0.1
H 0.0 0.6 3.6
H -1.4 0.3 2.4
H -1.9 -0.0 0.5
H -1.4 -0.2 -1.1
H -1.1 2.4 0.5
H -0.7 2.2 -1.2
H -2.4 2.1 -0.7
H 1.1 -2.1 0.9
H -0.7 -2.0 0.9
H 0.7 -1.4 -1.7
H 1.9 -0.2 -2.6
H 0.2 0.2 -2.4
H 2.6 0.3 1.2

23
product, 34 kJ/mol relative to the reactant
C -0.4 0.8 2.5
N 0.5 0.5 1.7
C 0.2 0.3 0.4
C -1.2 0.3 -0.2
C -1.6 1.8 -0.5
C 0.3 -2.7 0.3
O -0.4 -3.0 -0.7
C 1.3 0.1 -0.4
C 1.2 -0.1 -1.9
S 3.0 0.0 0.1
H -0.2 1.0 3.6
H -1.5 0.9 2.2
H -1.8 -0.1 0.5
H -1.2 -0.3 -1.1
H -1.6 2.4 0.4
H -1.0 2.2 -1.3
H -2.7 1.7 -0.9
H 1.4 -2.7 0.3
H -0.2 -2.5 1.3
H 0.8 -1.2 -2.1
H 2.2 -0.1 -2.4
H 0.5 0.6 -2.4
H 2.7 0.3 1.4

Changing bonds at start, saddle and product (Å; atoms numbered as listed): C3–C6 1.55, 1.86, 3.02; O7–H20 0.96, 1.38, 2.60; C9–H20 2.60, 1.26, 1.09